Calculated start, saddle point and product (gas phase, no zero-point energy; ±0.7 kcal/mol)

CCOCN(C)CN → C=N.CCOCNC

Reactant (Å):
C 1.045 2.561 -1.271
C 1.772 1.599 -0.350
O 0.909 0.902 0.529
C 0.064 -0.007 -0.132
N -0.475 -0.918 0.835
C 0.539 -1.857 1.284
C -1.657 -1.611 0.326
N -2.860 -0.817 0.276
H 1.766 3.150 -1.836
H 0.412 2.036 -1.986
H 0.423 3.240 -0.691
H 2.458 2.141 0.295
H 2.356 0.880 -0.938
H -0.764 0.516 -0.619
H 0.647 -0.535 -0.914
H 1.398 -1.304 1.656
H 0.139 -2.464 2.095
H 0.876 -2.528 0.479
H -1.483 -2.024 -0.680
H -1.827 -2.455 0.992
H -2.824 -0.126 -0.458
H -2.972 -0.321 1.151

Transition state (Å), 54.6 kcal/mol above it:
C 0.990 2.586 -1.298
C 1.740 1.602 -0.423
O 0.887 0.841 0.422
C 0.130 -0.106 -0.272
N -0.555 -0.933 0.705
C 0.338 -1.675 1.597
C -1.746 -1.716 0.061
N -2.805 -0.907 0.539
H 1.699 3.210 -1.839
H 0.364 2.083 -2.034
H 0.358 3.228 -0.687
H 2.408 2.130 0.253
H 2.345 0.922 -1.034
H -0.648 0.356 -0.887
H 0.778 -0.730 -0.902
H 0.991 -0.978 2.112
H -0.274 -2.213 2.316
H 0.939 -2.384 1.028
H -1.580 -1.793 -1.018
H -1.687 -2.714 0.506
H -3.223 -0.382 -0.220
H -1.507 -0.367 1.120

Product (Å), at 15.5 kcal/mol:
C 1.305 2.716 -1.214
C 2.022 1.715 -0.327
O 1.156 1.019 0.549
C 0.367 0.031 -0.103
N -0.259 -0.837 0.834
C 0.678 -1.552 1.692
C -2.993 -2.137 -0.312
N -4.136 -1.616 -0.117
H 2.031 3.281 -1.799
H 0.627 2.225 -1.910
H 0.733 3.415 -0.607
H 2.736 2.228 0.317
H 2.582 0.997 -0.938
H -0.407 0.506 -0.710
H 1.018 -0.563 -0.756
H 1.313 -0.893 2.288
H 0.123 -2.210 2.356
H 1.321 -2.170 1.065
H -2.380 -1.965 -1.197
H -2.579 -2.792 0.446
H -4.393 -1.024 -0.905
H -0.923 -0.316 1.391

Bond lengths, start to saddle to product (Å; atoms in order): N5–C7 1.46, 1.56, 3.24; N8–H22 1.01, 1.52, 3.78; N5–H22 2.59, 1.18, 1.01


C#CN(OCC)/C(=C\C)CS → C=C=N/C(=C\C)CS.CC=O (loss of acetaldehyde)

Reactant (Å):
C 0.309 -1.090 3.126
C 0.177 -0.563 2.046
N 0.084 -0.057 0.807
O 1.066 0.900 0.514
C 2.184 0.241 -0.101
C 1.866 -0.285 -1.480
C -1.140 0.010 0.114
C -1.535 0.993 -0.705
C -0.897 2.315 -1.009
C -1.987 -1.207 0.337
S -1.241 -2.766 -0.238
H 0.394 -1.495 4.102
H 2.945 1.020 -0.128
H 2.528 -0.555 0.564
H 2.756 -0.745 -1.909
H 1.080 -1.037 -1.436
H 1.545 0.523 -2.135
H -2.460 0.784 -1.227
H -1.676 3.053 -1.196
H -0.283 2.260 -1.912
H -0.267 2.668 -0.202
H -2.244 -1.321 1.389
H -2.910 -1.097 -0.225
H -0.364 -2.889 0.765

Transition state (Å), 22.2 kcal/mol above it:
C 0.991 -1.046 2.295
C 0.160 -0.264 1.811
N -0.316 0.613 1.006
O 1.089 0.716 -0.364
C 2.139 -0.091 -0.157
C 2.314 -1.167 -1.221
C -1.474 0.387 0.243
C -1.909 1.372 -0.560
C -1.242 2.689 -0.746
C -2.185 -0.924 0.373
S -1.380 -2.330 -0.461
H 1.554 -1.571 3.030
H 3.057 0.476 0.050
H 1.960 -0.654 0.844
H 3.113 -1.855 -0.943
H 1.386 -1.719 -1.345
H 2.569 -0.706 -2.175
H -2.799 1.168 -1.142
H -1.970 3.497 -0.680
H -0.786 2.740 -1.736
H -0.456 2.835 -0.011
H -2.329 -1.186 1.420
H -3.167 -0.847 -0.088
H -0.383 -2.471 0.420

Product (Å), at -52.3 kcal/mol:
C 1.336 -1.487 2.731
C 0.652 -0.668 1.965
N 0.085 0.165 1.270
O 1.136 2.196 -2.492
C 1.806 1.321 -1.995
C 1.529 -0.140 -2.139
C -1.140 -0.058 0.596
C -1.712 0.962 -0.058
C -1.189 2.355 -0.144
C -1.743 -1.426 0.654
S -0.812 -2.697 -0.271
H 1.154 -1.514 3.793
H 2.686 1.583 -1.382
H 2.091 -2.128 2.303
H 1.375 -0.580 -1.154
H 0.648 -0.307 -2.753
H 2.397 -0.632 -2.580
H -2.646 0.749 -0.566
H -1.924 3.057 0.252
H -0.999 2.627 -1.182
H -0.264 2.461 0.414
H -1.839 -1.770 1.683
H -2.735 -1.408 0.209
H 0.044 -3.001 0.710

Bond lengths, start to saddle to product (Å; atoms in order): N3–O4 1.40, 1.97, 4.40; C5–H14 1.09, 1.16, 5.52; C1–H14 3.43, 1.79, 1.08


CC(=O)C(S)CC1CCC1 → C[C@@]1(O)S[C@@H]1CC1CCC1

Reactant (Å):
C 0.283 1.854 2.601
C 0.100 0.365 2.493
O 0.582 -0.409 3.286
C -0.687 -0.128 1.286
S -1.919 -1.363 1.784
C 0.304 -0.641 0.236
C -0.338 -0.887 -1.115
C 0.693 -1.248 -2.213
C 0.685 0.228 -2.670
C -0.639 0.419 -1.895
H 0.640 2.261 1.655
H 0.977 2.091 3.400
H -0.686 2.312 2.804
H -1.263 0.701 0.870
H -1.081 -2.021 2.594
H 0.763 -1.555 0.616
H 1.109 0.097 0.123
H -1.172 -1.576 -1.000
H 0.265 -1.907 -2.965
H 1.641 -1.665 -1.875
H 1.502 0.795 -2.227
H 0.668 0.422 -3.740
H -1.507 0.313 -2.544
H -0.752 1.334 -1.313

Transition state (Å), 33.8 kcal/mol above it:
C 0.079 1.731 2.988
C -0.034 0.357 2.460
O 0.481 -0.583 3.156
C -0.684 0.023 1.185
S -1.819 -1.282 1.774
C 0.330 -0.463 0.134
C -0.364 -0.795 -1.174
C 0.596 -1.380 -2.237
C 0.706 0.022 -2.876
C -0.567 0.433 -2.100
H 0.418 2.409 2.208
H 0.721 1.770 3.861
H -0.932 2.036 3.266
H -1.219 0.899 0.817
H -0.033 -1.405 2.787
H 0.821 -1.356 0.527
H 1.099 0.300 -0.036
H -1.252 -1.387 -0.955
H 0.083 -2.085 -2.891
H 1.512 -1.842 -1.872
H 1.589 0.558 -2.529
H 0.670 0.081 -3.962
H -1.462 0.334 -2.710
H -0.571 1.417 -1.629

Product (Å), at 7.3 kcal/mol:
C -0.248 1.636 3.227
C -0.059 0.352 2.478
O 1.091 -0.284 2.923
C -0.445 0.262 1.054
S -1.544 -0.690 2.181
C 0.378 -0.496 0.051
C -0.415 -0.849 -1.196
C 0.464 -1.469 -2.308
C 0.575 -0.071 -2.958
C -0.657 0.364 -2.132
H 0.631 2.265 3.084
H -0.361 1.437 4.291
H -1.130 2.158 2.867
H -0.940 1.144 0.659
H 1.083 -1.187 2.594
H 0.764 -1.415 0.498
H 1.245 0.118 -0.222
H -1.301 -1.416 -0.908
H -0.104 -2.157 -2.931
H 1.385 -1.956 -1.991
H 1.478 0.450 -2.645
H 0.498 -0.013 -4.040
H -1.579 0.254 -2.700
H -0.638 1.356 -1.681

Changing bonds at start, saddle and product (Å; atoms numbered as listed): S5–H15 1.34, 2.06, 2.71; C2–S5 2.75, 2.52, 1.84; O3–H15 2.42, 1.04, 0.96